Computed reactant, transition state and product (gas phase, electronic energies; from a machine-learned potential, ±0.3 kcal/mol)

CC[C@H]1OCO[C@H]1C → C/C=C/C(C)OCO

Reactant (Å):
C -1.0 -2.1 0.3
C -0.9 -0.7 0.9
C -0.7 0.3 -0.2
O -1.1 1.6 0.3
C -0.0 2.5 0.3
O 1.1 1.6 0.3
C 0.7 0.6 -0.7
C 1.7 -0.5 -0.6
H -1.1 -2.8 1.2
H -0.0 -2.4 -0.2
H -1.8 -2.3 -0.4
H -1.8 -0.5 1.4
H -0.1 -0.6 1.6
H -1.3 0.1 -1.1
H -0.0 3.2 -0.5
H -0.0 3.0 1.3
H 0.7 1.1 -1.7
H 1.5 -1.2 -1.4
H 2.7 -0.1 -0.9
H 1.8 -1.0 0.3

Transition state (Å), 65.8 kcal/mol above it:
C -1.6 -2.1 0.5
C -0.6 -1.0 0.6
C -0.3 -0.2 -0.5
O -1.3 1.4 0.3
C -0.3 2.2 0.5
O 1.0 1.5 0.5
C 0.9 0.7 -0.7
C 2.2 -0.1 -0.7
H -2.0 -2.3 1.5
H -1.1 -3.1 0.2
H -2.4 -1.9 -0.1
H -1.1 0.2 0.9
H 0.2 -1.1 1.3
H -1.0 -0.3 -1.4
H -0.2 3.0 -0.3
H -0.3 2.7 1.5
H 0.8 1.3 -1.6
H 2.1 -0.8 -1.6
H 3.0 0.5 -0.9
H 2.3 -0.7 0.2

Product (Å), at 8.9 kcal/mol:
C -1.5 -2.6 0.5
C -0.7 -1.3 0.5
C -0.2 -0.7 -0.6
O -1.2 2.2 0.8
C 0.2 2.3 0.9
O 0.8 1.0 0.7
C 0.6 0.5 -0.6
C 1.9 0.3 -1.3
H -2.4 -2.5 1.0
H -0.9 -3.4 1.0
H -1.7 -2.9 -0.5
H -1.5 1.6 1.5
H -0.4 -0.9 1.5
H -0.5 -1.2 -1.6
H 0.5 3.0 0.1
H 0.5 2.6 1.9
H 0.1 1.3 -1.2
H 1.8 -0.2 -2.3
H 2.5 1.2 -1.3
H 2.5 -0.4 -0.6

Bond lengths, start to saddle to product (Å; atoms in order): C2–H12 1.09, 1.31, 3.21; C3–O4 1.43, 2.05, 3.43; O4–H12 2.44, 1.38, 0.96